Loss of methylamine, calculated barrier and reaction energy (gas phase, electronic energies; products apart; closed-shell steps only)

barrier, reaction energy in kJ/mol
CNC(C)(CN(C)C)NO → C/C(=C\N(C)C)NO.CN: 280 ± 3, 80 ± 3
NCC1CCCOC1 → C1=COCCC1.CN: 370 ± 9, 86 ± 2
CN[C@H](N)[C@H](C)F → CC(F)C=N.CN: 245 ± 2, 80 ± 2
CC(S)(C#N)CN → CC(=S)C#N.CN: 285 ± 2, 106 ± 2
CNOC1C=N1 → CN.N#CC=O: 138 ± 9, -227 ± 2